Calculated barriers (gas phase, electronic energies; closed-shell steps only; machine-learned potential)

CC(C)(F)C1(C)CCC1
1. C=C(C)C1(C)CCC1.F; Ea = 2.41 ± 0.03 eV  (loss of hydrogen fluoride)
2. C=C.C=C(C)C(C)(C)F; Ea = 3.01 ± 0.09 eV  (retro-[2+2] cycloaddition)
3. C=C(CCC)C(C)(C)F; Ea = 4.30 ± 0.03 eV